CC(=O)/C=C/c1ccco1 with 8 partners: lowest computed barriers found (gas phase, no zero-point energy; relative to separate molecules)

nitrone: CC(=O)[C@@H]1CN(C)O[C@H]1c1ccco1, barrier 13.3 ± 1.0 kcal/mol, ΔE -23.8 ± 1.0 kcal/mol
silane: CC(=O)/C=C/C1([SiH3])C=CCO1, barrier 40.1 ± 0.8 kcal/mol, ΔE -0.7 ± 0.8 kcal/mol
methyl azide: CC(=O)[C@@H]1[C@@H](c2ccco2)N=NN1C, barrier 20.2 ± 1.0 kcal/mol, ΔE -20.2 ± 1.0 kcal/mol
methanol: COC(C)(O)/C=C/c1ccco1, barrier 35.0 ± 0.5 kcal/mol, ΔE -8.2 ± 0.5 kcal/mol
pyridine: CC(=O)[C@@H]1C=C2OC=C[C@@H]2[C@H]2C=CC=CN21, barrier 44.7 ± 1.2 kcal/mol, ΔE 15.7 ± 1.1 kcal/mol
furan: C/C(O)=C/C(c1ccoc1)c1ccco1, barrier 42.6 ± 0.6 kcal/mol, ΔE -8.8 ± 0.6 kcal/mol
hydrogen fluoride: C/C(O)=C/C(F)c1ccco1, barrier 20.4 ± 0.8 kcal/mol, ΔE 3.3 ± 0.8 kcal/mol
ozone: CC(=O)[C@@H]1OOO[C@H]1c1ccco1, barrier 3.8 ± 0.6 kcal/mol, ΔE -46.9 ± 0.5 kcal/mol